Lowest calculated barriers found (gas phase, no zero-point energy; reactants and products apart; closed-shell steps only)

reaction, reaction energy, barrier (kJ/mol)
CC(N)/N=C\F.CC1=CNC1=S -> CC1=CN[C@H]1S[C@@H](F)/N=C(\C)N | -90 ± 4 | 110 ± 4
CC(N)/N=C\F.CC1=CNC1=S -> C/C(N)=N/[C@H](F)[C@@H]1NC(=S)[C@H]1C | -226 ± 4 | 139 ± 4
O=NC1=NN(S)C1 -> C=C(N=O)/N=N/S | -47 ± 2 | 89 ± 2
O=NC1=NN(S)C1 -> O=NC1=[NH+]N([S-])C1 | 55 ± 9 | 193 ± 9
C=CCC(N)NC(=C)CON -> C=C(CON)/N=C/N.C=CC | 51 ± 3 | 225 ± 3
C=CCC(N)NC(=C)CON -> C=C/C=C/NC(=C)CON.N | 47 ± 3 | 285 ± 3